Computed reactions, easiest found (gas phase, electronic energies; reactants and products apart; closed-shell steps only)

From COC=C=C=O.CSSCCl
1. COC(SSCCl)C(C)=C=O; Ea = 280 ± 9 kJ/mol; reaction energy -108 ± 3 kJ/mol

From CN(O)[SiH2]CC=O
1. CN[SiH](O)CC=O; Ea = 162 ± 2 kJ/mol; reaction energy -342 ± 2 kJ/mol
2. CN(CC=O)[SiH2]O; Ea = 174 ± 2 kJ/mol; reaction energy -273 ± 2 kJ/mol
3. C=N[SiH2]CC=O.O; Ea = 247 ± 2 kJ/mol; reaction energy -90 ± 2 kJ/mol
4. C=C=O.CN(O)[SiH3]; Ea = 256 ± 2 kJ/mol; reaction energy +140 ± 2 kJ/mol
5. CN(O)[SiH2]/C=C\O; Ea = 261 ± 2 kJ/mol; reaction energy +24 ± 2 kJ/mol
6. OC1C[SiH2]N(O)C1; Ea = 357 ± 2 kJ/mol; reaction energy -11 ± 2 kJ/mol

From C=NC(S)C(C)=O
1. C=N[C@H]1S[C@@]1(C)O; Ea = 130 ± 2 kJ/mol; reaction energy +21 ± 2 kJ/mol
2. C=[NH+]C([S-])C(C)=O; Ea = 139 ± 2 kJ/mol; reaction energy +78 ± 2 kJ/mol
3. CC1(S)C=NCO1; Ea = 144 ± 2 kJ/mol; reaction energy -24 ± 2 kJ/mol
4. C#N.C/C(O)=C\S; Ea = 217 ± 2 kJ/mol; reaction energy +45 ± 2 kJ/mol
5. CC1OCN=C1S; Ea = 245 ± 2 kJ/mol; reaction energy -34 ± 2 kJ/mol
6. C=N/C(S)=C(\C)O; Ea = 256 ± 2 kJ/mol; reaction energy 0 ± 2 kJ/mol
7. C/N=C/S.C=C=O; Ea = 291 ± 2 kJ/mol; reaction energy +95 ± 2 kJ/mol

From CCN=N.C[C@]12CS[C@H]1N2
1. CC/N=N\[C@H]1N[C@@]1(C)CS; Ea = 220 ± 3 kJ/mol; reaction energy -67 ± 3 kJ/mol